Isomers by computed energy, kcal/mol (electronic energies, gas phase; best shapes found; ±0.6 kcal/mol)

N=CC(N)C(=O)F  0
N[C@H]1N[C@H]1C(=O)F  8
N/C=[NH+]\C=C(\[O-])F  11
N/C=[NH+]/C=C(\[O-])F  14
N=CN/C=C(/O)F  14
O[C@]1(F)N[C@H]2N[C@H]21  34

---

C=N/C=C(/N)C(=O)NC  0
C/N=C1\CN=CC1(N)O  12
CNC1(O)CN=CC1=N  14
CNC1=CN=CC1(N)O  17
CNC1(O)C=NC=C1N  20
CN[C@]12CN=C[C@@]1(N)O2  29

---

ON1CCPC(F)C1  0
FC1CNOCCP1  7
C=CPC(F)CNO  17

---

CO[C@@H](C)[C@]1(C)CP1  0
COC/C=C(/C)CP  6
C=C(CP)CCOC  7
CO[C@H]1C[C@@]1(C)CP  12

---

N=C/N=C(\C#[N+][O-])OC(F)=S  0
O=C1/C(=N\OC(F)=S)C2NN12  24
FC(=S)OC1=NNC2ON=C12  31
O=NC1=C(OC(F)=S)N2NC12  59
F[C@]12O[C@@]13C(=NOS2)[C@H]1NN13  64

---

N#CCC(=O)O  0
Oc1cnco1  20
[C-]#[N+]CC(=O)O  24
O=C(O)C1C=N1  40

---

CC1(O)SNC1=N  0
CC(O)(S)C1=NN1  41
CC(O)([S-])C1=N[NH2+]1  56

---

CO[C@H]1CSC(=O)[C@]1(C)F  0
CO[C@H]1COC(=S)[C@]1(C)F  16
CO[C@@H](C=O)[C@@](C)(F)C=S  32

---

CC1SCCNC1=S  0
S=C1CCSCCN1  1
CC1SCCN=C1S  11
C=CSC(C)C(=N)S  23
C=NC(=S)C(C)SC  25
C/C=C(/S)NCC=S  36

---

C=CC(C)C(N)=O  0
C[C@@H]1C(=N)[C@H]1CO  46
C[C@H]1[C@@H]2CO[C@]12N  47